Computed reactions and their energies (gas phase, electronic energies; reactants and products apart; closed-shell steps only; ±0.6 kcal/mol)

reactant: C[N+](=[CH2:3])[O-:4].O=[S:2](=O)(Cl)[CH3:1]
product: CN([CH2:3][S:2](=O)(=O)Cl)[O:4][CH3:1]
bonds: broken C1-S2; formed C1-O4, S2-C3
reaction energy: -7.2 kcal/mol

reactant: C[N+](=[CH2:4])[O-:5].O=[S:2](=O)([CH3:1])[Cl:3]
product: CN([CH2:4][Cl:3])[O:5][CH3:1].O=[S:2]=O
bonds: broken C1-S2, S2-Cl3; formed C1-O5, Cl3-C4
reaction energy: -11.3 kcal/mol